Calculated relative energies of isomers, kJ/mol (gas phase, no zero-point energy; best shapes found; from a machine-learned potential, ±3 kJ/mol)

| isomer | energy |
|---|---|
| O=C(O)N1COCCN1 | 0 |
| N=CCOCN=C(O)O | 24 |
| C=CNN(CO)C(=O)O | 34 |
| O/C1=N\NCCOCO1 | 160 |